Calculated reactions (electronic energies, gas phase; products apart)

CNC(=O)/[CH:1]=C(\F)C(C)=[C:2]=S → CNC(=O)[CH:1]1C(F)=C(C)[C:2]1=S (ring closure (ring of 4)): formed C1–C2; barrier 28 ± 1 kcal/mol, reaction energy -1 ± 1 kcal/mol

CNC(/C=C(\F)C(C)=[C:2]=S)=[O:1] → CNc1cc(F)c(C)[c:2](=S)[o:1]1 (ring closure (ring of 6)): formed O1–C2; barrier 62 ± 1 kcal/mol, reaction energy -15 ± 1 kcal/mol

CC(=C=S)/C(F)=[CH:3]/[C:2](=O)[NH:1]C → CC(=C=S)C(F)=[CH2:3].C[N:1]=[C:2]=O (fragmentation): broken N1–H4, C2–C3; formed C3–H4; barrier 73 ± 1 kcal/mol, reaction energy +20 ± 1 kcal/mol


C=C(N)/C(=C(\F)[NH2:3])[NH:1][NH2:2] → C=C(N)C(C(F)=[NH:3])=[NH:1].[NH3:2] (loss of ammonia): broken N1–N2, N3–H4; formed N2–H4; barrier 27 ± 1 kcal/mol, reaction energy -18 ± 1 kcal/mol

NC(/C(=C(/N)F)[NH:2]N)=[CH2:1] → N/C(=C(\C(=[NH2+])F)[N-:2]N)[CH3:1] ([1,4] hydrogen shift): broken N2–H3; formed C1–H3; barrier 45 ± 1 kcal/mol, reaction energy +28 ± 2 kcal/mol

NC(/C(N[NH2:2])=C(/N)F)=[CH2:1] → N/C(=C(/N[NH-:2])C(=[NH2+])F)[CH3:1] ([1,5] hydrogen shift): broken N2–H3; formed C1–H3; barrier 48 ± 2 kcal/mol, reaction energy +39 ± 2 kcal/mol

C=C(N)/C(NN)=[C:1](/[NH2:2])[F:3] → C=C(N)C(NN)=[C:1]=[NH:2].[FH:3] (loss of hydrogen fluoride): broken C1–F3, N2–H4; formed F3–H4; barrier 54 ± 1 kcal/mol, reaction energy +23 ± 1 kcal/mol

NN/C(C(=[CH2:1])[NH2:2])=C(\N)F → NN/C(C([CH3:1])=[NH:2])=C(\N)F ([1,3] hydrogen shift): broken N2–H3; formed C1–H3; barrier 61 ± 1 kcal/mol, reaction energy -8 ± 1 kcal/mol

NN/[C:3](C(=[CH2:1])[NH2:2])=[C:4](\N)F → NN[C@@H:3]1C(=[NH:2])[CH2:1][C@@:4]1(N)F (rearrangement): broken N2–H5; formed C1–C4, C3–H5; barrier 70 ± 1 kcal/mol, reaction energy +2 ± 1 kcal/mol


C1NC[CH:2]=C1N=[O:1] → C1NC[CH:2]2C1=N[O:1]2 (ring closure (ring of 4)): formed O1–C2; barrier 41 ± 1 kcal/mol, reaction energy +14 ± 1 kcal/mol

O=NC1=[CH:1][CH2:2]NC1 → [O-]/N=C1\C[NH+]=[CH:2][CH2:1]1 ([1,2] hydrogen shift): broken C2–H3; formed C1–H3; barrier 45 ± 1 kcal/mol, reaction energy +27 ± 1 kcal/mol

O=[N:1]C1=CCN[CH2:2]1 → [O-][NH:1]C1=CC[NH+]=[CH:2]1 ([1,3] hydrogen shift): broken C2–H3; formed N1–H3; barrier 66 ± 1 kcal/mol, reaction energy +21 ± 2 kcal/mol

O=NC1=[CH:1][CH2:2][NH:3]C1 → O=NC(C[N:3]=[CH2:2])=[CH2:1] (rearrangement): broken C1–C2, N3–H4; formed C1–H4; barrier 81 ± 1 kcal/mol, reaction energy +11 ± 1 kcal/mol